Calculated reactions, lowest barriers found (electronic energies, gas phase; products apart; closed-shell steps only; ±0.7 kcal/mol)

reaction, barrier, reaction energy (kcal/mol)
C=C(C)[C@]1(SC)C[C@]1(C)F>>C=S.CC(C)=C1CC1(C)F,48.8,36.7
CC[C@]1([SiH3])[C@H](C)[C@]1(C)O>>CCC([SiH3])(CC)C(C)=O,71.4,-18.7
CC[C@]1([SiH3])[C@H](C)[C@]1(C)O>>C.CC[C@@]1([SiH3])C(=O)[C@H]1C,97.3,20.8